Isomers, calculated energies in kcal/mol (gas phase, no zero-point energy; best shapes found; machine-learned potential, ±0.6 kcal/mol)

isomer,energy
C=C1CN=C=CC[SiH2]1,0.0
C=C1CN=C=C(C)[SiH2]1,4.7
C=C1C[N+]#CC(C)[SiH-]1,21.9
[C-]#[N+]CC(=C)/[SiH]=C/C,22.1